Isomers, calculated energies in kJ/mol (gas phase, no zero-point energy; best shapes found; ±3 kJ/mol)

| isomer | energy |
|---|---|
| O=C=C1C=C[SiH2]B1O | 0 |
| O=CC1=CC=[SiH]B1O | 88 |
| [O+]#CC1=CC[SiH]=[B-]1O | 168 |
| [O+]#CC1C=C[SiH]=[B-]1O | 229 |
| O=C1C2=CC1[SiH2]B2O | 285 |

---

| isomer | energy |
|---|---|
| CC(=O)CCCC(=O)F | 0 |
| C[C@@H]1C=CC[C@](O)(F)O1 | 55 |
| C[C@H]1O[C@@]2(F)CC[C@@H]1O2 | 70 |
| C[C@H]1OC(F)=CC[C@@H]1O | 107 |
| C[C@H]1O[C@H]2C[C@@H]1O[C@H]2F | 111 |

---

| isomer | energy |
|---|---|
| COC1=C[C@](C)([C@@H](C)O)N=C1 | 0 |
| COC(=C=C(C)C(C)O)C=N | 122 |
| CO/C(C=N)=C\[C@]1(C)O[C@H]1C | 126 |
| CO/C(=C/N)C1=C(C)C1(C)O | 174 |

---

| isomer | energy |
|---|---|
| CC[C@H]1CC(=O)[C@@]1(C)Br | 0 |
| CC[C@@H](C=C=O)[C@H](C)Br | 13 |
| CC/C=C\C(O)=C(/C)Br | 32 |
| CC[C@H]1C=C(O)[C@@]1(C)Br | 54 |